Calculated reactions, lowest barriers found (gas phase, no zero-point energy; products apart; closed-shell steps only; ±0.7 kcal/mol)

Start: C=C=CC[C@]1(O)C[C@@]1(C)N
* C=C=CCC(=O)C(C)(C)N, barrier 63 kcal/mol; reaction energy -19 kcal/mol
* C=C=C/C=C1/CC1(C)N.O, barrier 79 kcal/mol; reaction energy +23 kcal/mol  (loss of water)
* C=C=CCC(C)(O)C(C)=N, barrier 82 kcal/mol; reaction energy -16 kcal/mol


Start: CN1N[C@](C)(N)O[C@H]1CBr
* CC(=N)OC(CBr)N(C)N, barrier 57 kcal/mol; reaction energy +6 kcal/mol
* C=C(N)OC(CBr)N(C)N, barrier 77 kcal/mol; reaction energy +22 kcal/mol
* C=C1NN(C)C(CBr)O1.N, barrier 78 kcal/mol; reaction energy +21 kcal/mol  (loss of ammonia)